Computed reactions, easiest found (gas phase, no zero-point energy; products apart, ions in contact; closed-shell steps only)

reaction, barrier, reaction energy (kcal/mol)
C=NCOC(O)C(=N)O -> C=N.C=O.N=C(O)C=O | 35.6 ± 0.6 | 29.3 ± 0.7
C=NCOC(O)C(=N)O -> C=NCOC(O)C(N)=O | 37.5 ± 0.6 | -15.3 ± 0.6
C=NCOC(O)C(=N)O -> C=NC.N=C(O)C(=O)O | 41.8 ± 0.6 | -7.9 ± 0.6
C=NCOC(O)C(=N)O -> C=NCO.N=C(O)C=O | 44.5 ± 0.6 | 11.4 ± 0.6
C=NCOC(O)C(=N)O -> C=NCOC=O.N=CO | 80.2 ± 0.6 | 1.4 ± 0.6
C[C@@]12CCB[C@@H]1N2 -> CC1=[NH+]C=[BH-]CC1 | 39.9 ± 2.1 | -3.8 ± 0.5
C[C@@]12CCB[C@@H]1N2 -> CC12C=[N+]1[BH2-]CC2 | 47.4 ± 0.5 | 28.5 ± 0.5
C[C@@]12CCB[C@@H]1N2 -> CC[C@]1(C)[C@H]2BN21 | 51.1 ± 0.5 | 12.5 ± 0.5
C[C@@]12CCB[C@@H]1N2 -> CC1=NCBCC1 | 64.2 ± 0.5 | -12.0 ± 0.5
CC1(C)CC(=O)NO1 -> CC1(C)CC(O)=NO1 | 52.3 ± 0.6 | 3.9 ± 0.6
CC1(C)CC(=O)NO1 -> C=C(C)CC(=O)NO | 59.9 ± 0.6 | 10.7 ± 0.6
CC1(C)CC(=O)NO1 -> CC1(C)C=C(O)NO1 | 77.2 ± 0.6 | 23.3 ± 0.6
CC1(C)CC(=O)NO1 -> CC(C)(C=C=O)ON | 80.7 ± 0.6 | 29.6 ± 0.6
CC1(C)CC(=O)NO1 -> CC(C)(C)ON=C=O | 90.2 ± 0.6 | 18.4 ± 0.6
OC[Br+]CCF -> C[CH+]F.OCBr | 35.5 ± 0.4 | 16.0 ± 0.4